Calculated reactions, lowest barriers found (gas phase, no zero-point energy; products apart; from a machine-learned potential)

Reactions of N[C@]1(C(O)=S)CC[C@@H]1O
- N[C@]1(C(=O)S)CC[C@@H]1O: activation energy 29.7 ± 0.6 kcal/mol, ΔE -1.5 ± 0.6 kcal/mol
- N/C(CCC=O)=C(\O)S: activation energy 54.2 ± 0.6 kcal/mol, ΔE 3.6 ± 0.6 kcal/mol
- CCC(N)(C=O)C(O)=S: activation energy 76.7 ± 0.6 kcal/mol, ΔE -10.5 ± 0.6 kcal/mol
- NC(CCC=O)C(O)=S: activation energy 78.2 ± 0.7 kcal/mol, ΔE -6.7 ± 0.6 kcal/mol
- NC1(C(O)=S)C=CC1.O: activation energy 78.3 ± 0.6 kcal/mol, ΔE 23.6 ± 0.6 kcal/mol
- N[C@@H]1CC[C@@H]1O.O=C=S: activation energy 79.1 ± 0.6 kcal/mol, ΔE -3.3 ± 0.6 kcal/mol

---

Reactions of O=C=C(Br)CO
- C=C(Br)C(=O)O: activation energy 44.8 ± 0.4 kcal/mol, ΔE -27.9 ± 0.4 kcal/mol
- O=C/C(Br)=C/O: activation energy 50.5 ± 0.4 kcal/mol, ΔE -15.0 ± 0.4 kcal/mol
- C=O.OC#CBr: activation energy 57.4 ± 0.4 kcal/mol, ΔE 53.6 ± 0.4 kcal/mol
- O=C1OCC1Br: activation energy 61.4 ± 0.4 kcal/mol, ΔE -18.4 ± 0.4 kcal/mol
- C=O.O=C=CBr: activation energy 67.6 ± 0.4 kcal/mol, ΔE 20.6 ± 0.4 kcal/mol
- OC1=C(Br)CO1: activation energy 72.2 ± 0.5 kcal/mol, ΔE 13.9 ± 0.4 kcal/mol

---

Reactions of C=CC1=NN(CC)C1Br
- C=CC(=C\Br)/N=N/CC: activation energy 28.4 ± 0.6 kcal/mol, ΔE -2.6 ± 0.6 kcal/mol
- C=CC#N.CC/N=C\Br: activation energy 40.7 ± 2.1 kcal/mol, ΔE -20.5 ± 0.6 kcal/mol
- C=CC#N.CC/N=C/Br: activation energy 45.9 ± 2.1 kcal/mol, ΔE -17.0 ± 0.6 kcal/mol
- C=C.C=C[C@H]1N=N[C@H]1Br: activation energy 65.1 ± 0.6 kcal/mol, ΔE 32.0 ± 0.6 kcal/mol
- C=CC(=N)C(Br)/N=C/C: activation energy 73.4 ± 0.6 kcal/mol, ΔE -26.8 ± 0.6 kcal/mol
- C/C=C1/N=[N+](CC)[C-]1Br: activation energy 90.6 ± 0.8 kcal/mol, ΔE 24.9 ± 0.6 kcal/mol

---

Reactions of NC/N=C(\Cl)C(N)F
- F.N=C/C(Cl)=N/CN: activation energy 46.9 ± 0.6 kcal/mol, ΔE 13.4 ± 0.6 kcal/mol
- Cl.NC(F)C1=NCN1: activation energy 52.7 ± 0.6 kcal/mol, ΔE 28.4 ± 0.6 kcal/mol
- NCN/C(Cl)=C(\N)F: activation energy 73.6 ± 0.6 kcal/mol, ΔE 9.8 ± 0.6 kcal/mol

---

Reactions of CCCC#CCOC
- C=C=CCCC.C=O: activation energy 49.6 ± 0.4 kcal/mol, ΔE 9.7 ± 0.4 kcal/mol
- C=C.C=C=CCOC: activation energy 61.0 ± 0.4 kcal/mol, ΔE 27.3 ± 0.4 kcal/mol

---

Reactions of C[C@]12C[C@@]1(O)C[C@@H]2S
- C=C(O)C/C(C)=C/S: activation energy 47.3 ± 0.6 kcal/mol, ΔE -15.5 ± 0.6 kcal/mol
- C[C@H]1CC(=[OH+])C[C@@H]1[S-]: activation energy 54.8 ± 0.6 kcal/mol, ΔE 16.2 ± 2.1 kcal/mol
- C[C@H]1CC(=O)C[C@@H]1S: activation energy 63.2 ± 0.6 kcal/mol, ΔE -42.1 ± 0.6 kcal/mol
- CC1(C)C(=O)CC1S: activation energy 66.3 ± 0.6 kcal/mol, ΔE -23.8 ± 0.6 kcal/mol
- C[C@]1(O)C[C@]1(C)C=S: activation energy 67.4 ± 0.6 kcal/mol, ΔE -8.9 ± 0.6 kcal/mol
- C[C@@H]1C[C@@]1(O)CC=S: activation energy 69.8 ± 0.6 kcal/mol, ΔE -3.8 ± 0.6 kcal/mol
- CC1=C(O)CCC1S: activation energy 70.4 ± 2.1 kcal/mol, ΔE -33.8 ± 0.6 kcal/mol
- C[C@@]12C=C[C@]1(O)C2.S: activation energy 74.7 ± 2.1 kcal/mol, ΔE 37.6 ± 0.6 kcal/mol
- C[C@H](S)[C@@]1(C)CC1=O: activation energy 82.2 ± 0.6 kcal/mol, ΔE -2.5 ± 0.6 kcal/mol